Calculated relative energies of isomers, kcal/mol (electronic energies, gas phase; best shapes found; ±0.6 kcal/mol)

CC1CCCC(Cl)=N1 < CC1CCC(CCl)=N1 < C/C=C/CCC(=N)Cl < C=CCCCC(=N)Cl < C/C=N/C(Cl)=C\CC
0.0, 2.7, 14.9, 16.9, 19.1

---

BN(C)C1=NCNC1O < BN(C)C1=NCN(O)C1 < BN(C)C(/C=N/O)N=C < BN(C)/C=N/C[N+](=C)[O-] < BN(C)/C(CN=O)=N/C
0.0, 28.7, 46.8, 47.1, 54.1

---

CC(C)(C)N=C=CC(=O)CCl < CC(C)(C)c1cc(CCl)on1 < CC(C)(C)C(C=C=CCl)N=O < CC(C)(C)C1=C/C(=C\Cl)[OH+][N-]1
0.0, 1.6, 66.2, 72.8

---

C=CN(C)CC(C)=O < CC(=O)C1CCN1C < C=CN(C)/C=C(/C)O
0.0, 4.2, 5.7

---

CC/N=C(\C)C(C)=O < CC/N=C(/C)C(C)=O < CCN1OC(C)=C1C
0.0, 4.9, 56.0

---

O=c1ccc(CF)no1 < O=Cc1cc(CF)no1 < O=CC(=O)/C=C1\NC1F
0.0, 2.1, 18.4